Loss of hydrogen sulfide, calculated (gas phase, no zero-point energy; products apart; closed-shell steps only; from a machine-learned potential, ±0.5 kcal/mol)

(reaction energy, barrier; kcal/mol)
SC1NC=C[SiH2]1 | C1=C[SiH2]C=N1.S | 23.6 | 46.1
C=C(C)C(=N)S | C=C(C)C#N.S | 6.5 | 54.7
OC1(S)CC1(Br)Br | O=C1CC1(Br)Br.S | 23.1 | 55.3
CC1(S)CBOC1 | CC1=CBOC1.S | 14.9 | 60.5
CC1(S)CBOC1 | C=C1CBOC1.S | 22.7 | 67.1
C=CC(S)(CO[SiH3])CSC | C=C/C(=C\SC)CO[SiH3].S | 15.2 | 68.0
CCC(CC)C(=S)S | CCC(=C=S)CC.S | 29.6 | 70.3
C=C(P)[C@@H](F)C[C@@H](C)S | C=C(P)C(F)/C=C/C.S | 21.4 | 71.2
C[C@@]1(OCO)N[C@H]1S | CC1(OCO)C=N1.S | 27.6 | 71.2
CCC(CC)C(=S)S | CCC1CCC1=S.S | 29.4 | 88.0